Lowest calculated barriers found (gas phase, no zero-point energy; products apart; closed-shell steps only; machine-learned potential)

**C[Si](C)(C)[C@@H]1NC(=O)[C@@H]1C(F)(F)F**
* C[Si](C)(C)/C=C\C(F)(F)F.N=C=O, Ea = 202 ± 4 kJ/mol, ΔE = 28 ± 4 kJ/mol  (retro-[2+2] cycloaddition)
* C[Si](C)(C)[C@@H]1N=C(O)[C@@H]1C(F)(F)F, Ea = 264 ± 4 kJ/mol, ΔE = 59 ± 4 kJ/mol  ([1,3] hydrogen shift)
* C[Si](C)(C)C1NC(=O)C1=C(F)F.F, Ea = 307 ± 4 kJ/mol, ΔE = 126 ± 4 kJ/mol  (loss of hydrogen fluoride)
* C[Si](C)(C)C(N)C(=C=O)C(F)(F)F, Ea = 321 ± 4 kJ/mol, ΔE = 60 ± 4 kJ/mol
* C[Si](C)(C)C1NC(O)=C1C(F)(F)F, Ea = 354 ± 4 kJ/mol, ΔE = 99 ± 4 kJ/mol  ([1,3] hydrogen shift)
* C[Si]1(C)C[C@@]2(O)N[C@@H]1[C@H]2C(F)(F)F, Ea = 364 ± 4 kJ/mol, ΔE = 75 ± 4 kJ/mol
* C[Si](C)(C)[C@H]1[C@@H](C(F)(F)F)N1C=O, Ea = 390 ± 9 kJ/mol, ΔE = 85 ± 4 kJ/mol
**O=C1N[C@@H](c2ccc(Cl)cc2)[C@@H]1c1ccc(Cl)cc1**
* OC1=N[C@@H](c2ccc(Cl)cc2)[C@@H]1c1ccc(Cl)cc1, Ea = 266 ± 6 kJ/mol, ΔE = 64 ± 6 kJ/mol  ([1,3] hydrogen shift)